Computed barriers and reaction energies (gas phase, no zero-point energy; products apart; ±3 kJ/mol)

CCC/C(=N/[OH:1])N[C:2](C)=[O:3] → CCCC1=N[O:1][C:2](C)([OH:3])N1 (rearrangement): broken O1–H4; formed O1–C2, O3–H4; energy change -11 kJ/mol   barrier 140 kJ/mol

CCC/[C:1](=N/[OH:2])[NH:3]C(C)=O → CC(=O)[NH2:3].CCC[C:1]#[N+][O-:2] (fragmentation): broken C1–N3, O2–H4; formed N3–H4; energy change +109 kJ/mol   barrier 215 kJ/mol

CCC/C(=N/O)[NH:1][C:2](=O)[CH3:3] → CCC/C(=N/O)[N:1]=[C:2]=O.[CH4:3] (loss of methane): broken N1–H4, C2–C3; formed C3–H4; energy change +34 kJ/mol   barrier 345 kJ/mol